Ring opening: 4 computed examples (electronic energies, gas phase)

(barrier, reaction energy; eV)
C[C@@]1(O)[C@H]2N=C[C@]21N → CC1(O)C=NC=C1N: 0.86 ± 0.09, -1.89 ± 0.02
C1NC2=C1N=NN2 → C=C1N=NNC1=N: 1.13 ± 0.02, -1.57 ± 0.02
N#CN1CSC1=C=O → N#C[N+](=C=C=O)C[S-]: 1.64 ± 0.09, 1.47 ± 0.09
CNC#CC1CN1C → C=[N+](C)[CH-]C#CNC: 1.93 ± 0.03, 0.48 ± 0.02